Computed reactions, easiest found (gas phase, no zero-point energy; reactants and products apart; closed-shell steps only; ±0.6 kcal/mol)

# C=CC[C@]1(C)[C@H](CC)C[C@@H]1F
* C=CC[C@@]1(C)C=C[C@H]1CC.F, barrier 62.9 kcal/mol; ΔE 20.4 kcal/mol  (loss of hydrogen fluoride)
* C=CCC(C)(CF)C(=C)CC, barrier 85.6 kcal/mol; ΔE 1.0 kcal/mol

* * *

# C=C(COC)C(=C)OCCO
* C=C(COC)C(C)=O.C=CO, barrier 53.9 kcal/mol; ΔE 0.8 kcal/mol
* C=C(C)C(=C)OCCO.C=O, barrier 54.8 kcal/mol; ΔE 7.1 kcal/mol  (loss of formaldehyde)

* * *

# CC#CC(=O)Br.O=C=C1CCS1
* CC1=C(C(=O)Br)[S+]2CCC2=C1[O-], barrier 15.4 kcal/mol; ΔE -23.2 kcal/mol  ([3+2] cycloaddition)

* * *

# CCC/N=C1/CC=N1
* C=CN=C=NCCC, barrier 34.8 kcal/mol; ΔE -8.0 kcal/mol  (ring opening)
* C#N.C=C=NCCC, barrier 55.6 kcal/mol; ΔE 10.4 kcal/mol  (retro-[2+2] cycloaddition)
* C=C.C=NC1CC=N1, barrier 61.5 kcal/mol; ΔE 32.8 kcal/mol  (loss of ethylene)
* CC/C=N\C1=NCC1, barrier 85.5 kcal/mol; ΔE -1.8 kcal/mol  ([1,5] hydrogen shift)